Loss of ammonia: 10 computed examples (gas phase, electronic energies; products apart; closed-shell steps only; ±0.6 kcal/mol)

reaction energy, barrier in kcal/mol
C/C(=C\S)CNN>>C/C(C=N)=C\S.N  -17.3  66.9
CC(C)(N)/N=C/CO>>CC(C)=N/C=C/O.N  14.2  72.0
C=C[C@@H]1CNO[C@H]1N>>C=CC1=CONC1.N  14.8  66.0
CC(N)C(C)(C)Br>>C=CC(C)(C)Br.N  17.7  71.5
CB[C@@](C)([SiH3])C#C[C@H](C)CN>>C=C(C)C#CC(C)([SiH3])BC.N  11.4  67.1
COC[C@@H](Br)[C@@H](C)N>>C=CC(Br)COC.N  18.4  71.5
C=NCC(N)(O)C(C)(C)O>>C=N/C=C(\O)C(C)(C)O.N  15.3  62.8
BCCCC(C)(N)F>>BCCCC(=C)F.N  25.6  78.8
CC(C)/C(C=C=S)=N/C(N)N>>CC(C)/C(C=C=S)=N/C=N.N  11.6  55.7
CC(C)(N)/N=C/CO>>C=C(C)/N=C/CO.N  20.5  75.9